Substituent effects on [R]C=CC#N with hydrogen cyanide (addition), computed (electronic energies, gas phase; relative to separate molecules; closed-shell steps only; lowest routes found; ±0.03 eV)

R = methoxycarbonyl: C#N.COC(=O)/C=C\C#N → COC(=O)CC=C=NC#N

barrier, reaction energy (eV)
- methoxy  3.68  0.68
- dihydroxyboryl  3.42  0.57
- H  3.36  0.36
- isopropenyl  3.52  0.60
- methoxycarbonyl  3.41  0.34